Calculated reactions, lowest barriers found (electronic energies, gas phase; products apart; closed-shell steps only; machine-learned potential, ±0.7 kcal/mol)

reaction, reaction energy, barrier (kcal/mol)
CN1C(=O)C(=C=S)C(=O)P1C>>C=PN(C)C(=O)C(=C=O)C=S  24  75
CN1C(=O)C(=C=S)C(=O)P1C>>C=PC(=O)C(=C=S)/C(O)=N/C  50  75
CN1C(=O)C(=C=S)C(=O)P1C>>C=[N+]1C(=O)C(C=S)=C([O-])P1C  19  80
N[C@@]12CCN[C@H]1CSS2>>N=C1CCNC1CSS  6  33
N[C@@]12CCN[C@H]1CSS2>>[NH3+][C@@]1([S-])CCN[C@H]1C=S  32  57
N[C@@]12CCN[C@H]1CSS2>>NC1=CCNC1CSS  10  64
N[C@@]12CCN[C@H]1CSS2>>C1=C2SSCC2NC1.N  15  72
CCC=C=C(C)OC(O)S>>CC/C=C/C(C)=O.OC=S  -20  20
CCC=C=C(C)OC(O)S>>CC/C=C\C(C)=O.O=CS  -19  27
CCC=C=C(C)OC(O)S>>CCC=C=C(C)OC=O.S  0  36
CCC=C=C(C)OC(O)S>>CCC=C=C(C)O.OC=S  6  39
CCC=C=C(C)OC(O)S>>CCC=C=C(C)OC=S.O  10  41
CCC=C=C(C)OC(O)S>>CCC=C=C(C)O.O=CS  5  45
CCC=C=C(C)OC(O)S>>CC#CCCC.O=C(O)S  -15  45
CC1C=C(N)C1=C=C(N)Cl>>C/C=C/C(N)=C=C=C(N)Cl  -1  33
CC1C=C(N)C1=C=C(N)Cl>>C[C@@H](C#C[C@@H](N)Cl)C=C=N  8  56